Computed reactant, transition state and product (electronic energies, gas phase; ±0.03 eV)

CC(=O)O/C=C/CS → C=COC(C)=O.C=S

Start (Å)
C -0.1 -0.4 0.2
C 0.4 -0.4 1.4
C -0.3 -1.1 2.5
S -0.8 0.1 3.8
O 0.5 0.3 -0.8
C -0.0 0.2 -2.1
C 0.8 1.0 -3.1
O -1.0 -0.4 -2.4
H -1.1 -0.8 -0.1
H 1.3 0.1 1.6
H -1.2 -1.6 2.2
H 0.3 -1.8 3.0
H -1.5 0.9 3.1
H 1.9 0.6 -3.0
H 0.4 0.9 -4.1
H 0.8 2.0 -2.8

Saddle point (Å), 2.36 eV above the start
C -0.0 -0.6 0.1
C 0.4 -0.5 1.5
C -0.3 -1.4 2.5
S -0.8 -0.1 3.6
O 0.4 0.3 -0.7
C -0.2 0.4 -2.0
C 0.4 1.5 -2.8
O -1.1 -0.4 -2.3
H -0.9 -1.2 -0.2
H 1.5 -0.4 1.7
H -1.1 -2.0 2.1
H 0.4 -2.1 3.0
H -0.0 0.6 1.9
H 1.5 1.3 -2.9
H -0.1 1.6 -3.7
H 0.3 2.5 -2.2

Product (Å), +1.12 eV from the start
C 1.4 -0.7 0.3
C 2.0 -0.2 1.4
C -1.5 0.2 1.9
S -2.2 0.5 3.3
O 0.7 0.1 -0.5
C 0.0 -0.4 -1.6
C -0.6 0.6 -2.4
O -0.1 -1.6 -1.7
H 1.3 -1.7 0.1
H 2.5 -0.8 2.1
H -1.2 0.9 1.2
H -1.5 -0.8 1.6
H 1.9 0.9 1.6
H 0.1 1.3 -2.7
H -1.1 0.1 -3.3
H -1.4 1.1 -1.8

Changing bonds at start, saddle and product (Å; atoms numbered as listed): C2–C3 1.49, 1.52, 3.55; S4–H13 1.34, 2.07, 4.46; C2–H13 2.86, 1.17, 1.08


CCSCOC/C=C(/N)Cl → CCSCOCC=C=N.Cl (loss of hydrogen chloride)

Start (Å)
C 1.8 -2.7 0.2
C 1.2 -2.6 -1.2
S 0.7 -0.9 -1.6
C -0.8 -0.7 -0.6
O -0.6 -0.5 0.8
C 0.0 0.7 1.2
C -0.9 1.8 1.0
C -0.9 2.8 0.1
N -1.9 3.7 -0.1
Cl 0.3 2.8 -1.1
H 1.1 -2.5 1.0
H 2.1 -3.8 0.4
H 2.7 -2.1 0.3
H 1.9 -2.9 -1.9
H 0.3 -3.2 -1.3
H -1.4 -1.6 -0.7
H -1.3 0.2 -1.0
H 0.3 0.6 2.2
H 0.9 0.9 0.5
H -1.8 1.9 1.7
H -1.5 4.6 -0.5
H -2.5 3.9 0.7

Saddle point (Å), 1.81 eV above the start
C 1.9 -2.7 0.3
C 1.4 -2.5 -1.1
S 1.0 -0.8 -1.5
C -0.7 -0.7 -0.8
O -0.6 -0.6 0.7
C -0.2 0.7 1.1
C -1.4 1.6 1.2
C -1.4 2.8 0.6
N -1.6 4.0 0.3
Cl -0.4 2.6 -1.8
H 1.2 -2.4 1.1
H 2.2 -3.7 0.5
H 2.8 -2.0 0.5
H 2.2 -2.8 -1.8
H 0.5 -3.1 -1.3
H -1.2 -1.6 -1.0
H -1.1 0.2 -1.2
H 0.1 0.5 2.2
H 0.6 1.1 0.5
H -2.4 1.2 1.6
H -1.5 4.1 -0.8
H -1.5 4.7 0.9

Product (Å), +0.71 eV from the start
C 2.0 -2.2 0.5
C 1.5 -2.1 -0.9
S 0.8 -0.5 -1.3
C -0.9 -0.7 -0.7
O -1.0 -0.8 0.7
C -0.6 0.3 1.5
C -1.5 1.5 1.3
C -1.2 2.6 0.7
N -0.8 3.6 -0.0
Cl -1.3 2.5 -3.0
H 1.2 -2.1 1.2
H 2.5 -3.2 0.7
H 2.8 -1.5 0.7
H 2.3 -2.2 -1.6
H 0.8 -2.8 -1.2
H -1.3 -1.6 -1.1
H -1.4 0.2 -1.0
H -0.6 0.0 2.5
H 0.4 0.6 1.2
H -2.6 1.4 1.6
H -1.1 3.1 -1.9
H -0.4 4.3 0.5

Changing bonds at start, saddle and product (Å; atoms numbered as listed): C8–Cl10 1.73, 2.64, 3.69; N9–H21 1.01, 1.04, 1.94; Cl10–H21 2.64, 2.18, 1.30